Isomers by computed energy, kcal/mol (electronic energies, gas phase; best shapes found)

CCC1[BH2-]S[NH+]1C < CCC1[BH2-][SH+]N1C < [BH3-]C(C)/C=[N+](\C)S
0.0, 7.6 ± 0.5, 23.6 ± 0.5

CCC1(C)CCCN1 < C=NC(C)(CC)CC < CCC1(CC)CN1C
0.0, 13.2 ± 0.6, 27.6 ± 0.6

CC[C@H]1S[C@@]1(C)ON < CC[C@H](S)[C@@]1(C)NO1 < CC/C(S)=C(/C)ON
0.0, 2.7 ± 0.6, 5.0 ± 0.6

O=Nc1s[nH]c(=O)c1Cl < O=NC(=S)C1(Cl)NC1=O < O=NC1=C(Cl)/C(=[NH+]\[O-])S1 < O=NC1=C(Cl)C2(NO2)S1 < O=NC(=S)/C(Cl)=C1\NO1
0.0, 44.5 ± 2.1, 71.7 ± 0.7, 78.8 ± 0.7, 83.9 ± 0.7

CC[Si@@H](Br)[C@H](C)C(C)=C(C)C < CC(C)=C(C)[Si](C)(C)C(C)Br < CC[Si@H](C(C)=C(C)C)[C@@H](C)Br
0.0, 16.3 ± 0.8, 28.9 ± 0.8

CSC/N=C(/C)CO < CSC[N+]([O-])=C(C)C < C=C(C)N(O)CSC < CSCN1OC1(C)C < C=C(C)[NH+]([O-])CSC
0.0, 25.6 ± 0.6, 31.4 ± 0.6, 34.5 ± 0.6, 50.7 ± 0.6